Reactions found by calculation (gas phase, electronic energies; reactants and products apart)

CC(=[CH2:1])[N:2]1C=CC[CH:3]1[NH2:4]>>CC([CH3:1])=[N:2]/C=C\C[CH:3]=[NH:4]
broken N2–C3, N4–H5; formed C1–H5
Ea = 1.86 ± 0.03 eV, energy change 0.35 ± 0.03 eV

C[C:2](N1C(N)[CH2:4]C=[CH:3]1)=[CH2:1]>>C[C:2]1([CH3:1])N2[C@@H](N)[CH:4]=C[C@@H:3]21
broken C4–H5; formed C1–H5, C2–C3
Ea = 2.56 ± 0.03 eV, energy change 0.41 ± 0.03 eV

C=C(C)[N:1]1C=CC[CH:2]1[NH2:3]>>C=C(C)[NH:1]/C=C\C[CH:2]=[NH:3]
broken N1–C2, N3–H4; formed N1–H4
Ea = 2.68 ± 0.03 eV, energy change 0.35 ± 0.03 eV

C=C(C)N1C=C[CH2:1][CH:2]1[NH2:3]>>C=C(C)n1cc[cH:1][cH:2]1.[NH3:3]
broken C1–H4, C2–N3; formed N3–H4
Ea = 2.87 ± 0.03 eV, energy change -0.13 ± 0.03 eV

CN(C)[C:1]12[C-](N)[S+:3]1[O:2]2>>CN(C)[C:1](C(N)=[S:3])=[O:2]
broken C1–S3, O2–S3
Ea = 0.66 ± 0.09 eV, energy change -2.56 ± 0.02 eV

CN(C)[C:1]12O[S+:2]1[C-:3]2N>>CN(C)[C:1](O[S-:2])=[C:3]=[NH2+]
broken C1–S2, S2–C3
Ea = 1.38 ± 0.03 eV, energy change 1.11 ± 0.03 eV

COC1=C(C)[NH:1]C(=[O:2])C1>>COC1=C(C)[N:1]=C([OH:2])C1
broken N1–H3; formed O2–H3
Ea = 2.29 ± 0.03 eV, energy change 0.49 ± 0.03 eV

CO[C:1]1=C(C)NC(=O)[CH2:2]1>>CO[CH:1]1C(C)=[NH+]C([O-])=[CH:2]1
broken C2–H3; formed C1–H3
Ea = 2.47 ± 0.03 eV, energy change 1.40 ± 0.03 eV

COC1=C(C)NC(=[O:1])[CH2:2]1>>COc1c(C)[nH]c([OH:1])[cH:2]1
broken C2–H3; formed O1–H3
Ea = 3.07 ± 0.03 eV, energy change 0.45 ± 0.03 eV

COC1=[C:1](C)[NH:2][C:3](=O)[CH2:4]1>>COC([CH:1](C)[N:2]=[C:3]=O)=[CH2:4]
broken N2–H5, C3–C4; formed C1–H5
Ea = 3.23 ± 0.03 eV, energy change 0.35 ± 0.03 eV

C1C[C:2](=[O:1])CN1.C=C[C:3](O)=[C:4]=O>>C=C[C@@:3]1(O)[C@@:2]2(CCNC2)[O:1][C:4]1=O
formed O1–C4, C2–C3
Ea = 0.84 ± 0.09 eV, energy change -1.50 ± 0.04 eV

C1C[C:2](=[O:1])CN1.C=CC(=C=O)[OH:3]>>C=CC(=C=O)[O:3][C:2]1([OH:1])CCNC1
broken O3–H4; formed O1–H4, C2–O3
Ea = 1.48 ± 0.04 eV, energy change -0.47 ± 0.04 eV

C1NC[CH2:2]C1=[O:1].O=C=C(O)[CH:4]=[CH2:3]>>O=C=C(O)[CH:4]([O:1]C1=[CH:2]CNC1)[CH3:3]
broken C2–H5; formed O1–C4, H5–C3
Ea = 1.83 ± 0.04 eV, energy change -0.16 ± 0.04 eV

O=C1CC[NH:1]C1.O=C=C(O)[CH:3]=[CH2:2]>>O=C=C(O)[CH:3]([N:1]1CCC(=O)C1)[CH3:2]
broken N1–H4; formed N1–C3, H4–C2
Ea = 2.13 ± 0.04 eV, energy change -0.89 ± 0.04 eV

O=C1CNC[CH2:1]1.O=[C:3]=C(O)C=[CH2:2]>>O=C1CNC[CH:1]1[C:3](=O)/C(O)=C\[CH3:2]
broken C1–H4; formed C1–C3, H4–C2
Ea = 2.15 ± 0.09 eV, energy change -1.81 ± 0.04 eV